Calculated start, saddle point and product (electronic energies, gas phase; from a machine-learned potential, ±0.6 kcal/mol)

O=CC(S)(Cl)CO → OC[C@]1(Cl)S[C@@H]1O

Reactant (Å):
O -0.52 -0.90 -2.18
C 0.19 -0.56 -1.27
C -0.21 0.46 -0.21
S -1.90 1.02 -0.37
Cl 0.99 1.80 -0.46
C 0.01 -0.08 1.20
O 1.33 -0.51 1.43
H 1.20 -0.96 -1.13
H -2.05 0.52 -1.61
H -0.63 -0.96 1.32
H -0.31 0.68 1.92
H 1.90 0.27 1.38

Transition state (Å), 34.9 kcal/mol above it:
O -0.71 -1.15 -1.64
C 0.15 -0.29 -1.31
C -0.11 0.66 -0.21
S -1.73 1.26 -0.69
Cl 1.21 1.89 -0.26
C -0.09 0.00 1.17
O 1.15 -0.60 1.46
H 1.09 -0.31 -1.86
H -1.57 -0.77 -1.22
H -0.84 -0.79 1.18
H -0.37 0.77 1.88
H 1.81 0.09 1.54

Product (Å), at 5.5 kcal/mol:
O -0.50 -1.33 -1.49
C -0.14 -0.01 -1.44
C 0.06 0.73 -0.18
S -1.39 1.29 -1.08
Cl 1.46 1.82 -0.14
C -0.16 0.08 1.17
O 0.94 -0.70 1.57
H 0.52 0.23 -2.26
H -1.11 -1.52 -0.78
H -1.01 -0.58 1.12
H -0.39 0.87 1.89
H 1.71 -0.12 1.64

Changing bonds at start, saddle and product (Å; atoms numbered as listed): S4–H9 1.34, 2.10, 2.85; O1–H9 2.16, 1.03, 0.96; C2–S4 2.77, 2.51, 1.84


CO/C(F)=N/NC(C)SC → C/C=N/N=C(\F)OC.CS (loss of methanethiol)

Reactant (Å):
C -2.80 -0.43 -1.66
O -3.03 -0.44 -0.25
C -1.93 -0.56 0.48
F -2.25 -0.61 1.77
N -0.76 -0.63 0.05
N 0.26 -0.85 0.98
C 1.53 -0.31 0.54
C 2.61 -0.78 1.49
S 1.64 1.51 0.47
C 0.75 1.90 -1.06
H -2.29 -1.35 -1.96
H -3.79 -0.37 -2.11
H -2.20 0.43 -1.94
H 0.01 -0.47 1.89
H 1.70 -0.68 -0.47
H 2.58 -1.87 1.57
H 3.59 -0.47 1.13
H 2.46 -0.36 2.48
H -0.32 1.78 -0.94
H 1.10 1.26 -1.86
H 0.99 2.93 -1.30

Transition state (Å), 50.1 kcal/mol above it:
C -2.52 -0.73 -2.10
O -2.77 -0.59 -0.69
C -1.71 -0.65 0.08
F -2.03 -0.43 1.33
N -0.53 -0.88 -0.33
N 0.43 -0.85 0.66
C 1.68 -0.81 0.31
C 2.75 -0.90 1.32
S 1.14 1.82 1.39
C 0.08 2.38 0.02
H -2.09 -1.70 -2.30
H -3.49 -0.63 -2.57
H -1.84 0.06 -2.43
H 0.24 -0.25 1.51
H 1.89 -0.93 -0.75
H 3.08 -1.95 1.37
H 3.60 -0.29 1.03
H 2.40 -0.59 2.30
H -0.93 2.58 0.38
H 0.02 1.64 -0.78
H 0.47 3.30 -0.41

Product (Å), at 8.7 kcal/mol:
C -2.50 -0.84 -2.26
O -2.72 -0.51 -0.89
C -1.65 -0.58 -0.12
F -1.97 -0.24 1.11
N -0.49 -0.91 -0.52
N 0.46 -0.89 0.51
C 1.63 -1.18 0.08
C 2.79 -1.19 1.01
S 0.80 2.23 2.10
C -0.05 2.57 0.54
H -2.13 -1.85 -2.35
H -3.47 -0.74 -2.73
H -1.78 -0.15 -2.70
H 0.53 0.92 2.11
H 1.78 -1.40 -0.97
H 3.28 -2.17 0.98
H 3.52 -0.45 0.71
H 2.47 -0.98 2.03
H -1.12 2.41 0.64
H 0.35 1.95 -0.26
H 0.13 3.62 0.31

Changing bonds at start, saddle and product (Å; atoms numbered as listed): N6–H14 1.02, 1.05, 2.42; C7–S9 1.83, 2.89, 4.05; S9–H14 2.93, 2.26, 1.34